Calculated reactions, lowest barriers found (gas phase, electronic energies; products apart; from a machine-learned potential, ±0.4 kcal/mol)

# O=CC=C=S
  S=C1C=CO1   Ea = 26.7 kcal/mol, ΔE 21.7 kcal/mol  (ring closure (ring of 4))
  O=C=CC=S   Ea = 38.7 kcal/mol, ΔE -4.2 kcal/mol  ([1,3] hydrogen shift)
  C#CS.[C-]#[O+]   Ea = 48.3 kcal/mol, ΔE 20.3 kcal/mol  (loss of carbon monoxide)
  OC=C=C=S   Ea = 52.6 kcal/mol, ΔE 15.2 kcal/mol  ([1,3] hydrogen shift)
  C#CSC=O   Ea = 54.2 kcal/mol, ΔE 16.7 kcal/mol  ([1,3] shift of a group)
  O=CC#CS   Ea = 65.5 kcal/mol, ΔE 19.6 kcal/mol